Addition, calculated reaction energy (gas phase, electronic energies; relative to separate molecules; closed-shell steps only)

(reaction energy; kJ/mol)
C#CCN=C.C#CNCOC | C#C/C=N/C/C=C/NCOC | -182 ± 3
BrC1=NCC1.CCSC=O | CCS[C@H](O)[C@@]1(Br)CC=N1 | -25 ± 3
CC(N)N=O.N=C=C=CN | CC(N)N(O)/C(C#N)=C\N | -257 ± 3
C=C=C=CON.CC1C(O)=C1S | C=C(C#CON)[C@]1(O)[C@@H](C)[C@H]1S | -187 ± 4
NC(N)=C1CN1.SC1=NC1Cl | NC(N)([C@H]1CN1)[C@@]1(S)N=C1Cl | -120 ± 3
C/C=C/N=S.CCC1=CC1S | CCC1=C(S)[C@H]1[C@@H](CC)N=S | -96 ± 9
C=C(C)CS.C=C(O)PCO | CC(CS)CC/C(O)=P/CO | -118 ± 3
C=C([SiH3])SN.CSCC(C)=O | C=C([SiH2]OC(C)CSC)SN | -168 ± 3
C=C(N)C(N)=S.OCCC(F)Br | C=C(N)[C@]([NH3+])([S-])OCC[C@@H](F)Br | 65 ± 4
CC(C=N)CS.N=C[SiH2]CBr | C[C@H](CS)CN[Si@H](C=N)CBr | -164 ± 3
N#CC(Br)OCl.N=C1NOCS1 | N=C(/N=C1/NOCS1)C(Br)OCl | -71 ± 4
N/C=N\CPN.OCNF | NPCNC(N)OCNF | -23 ± 3
NCC1=CCO1.OC(=C=S)CF | NCC1=[O+]CC1/C([S-])=C(\O)CF | -20 ± 4
O/C=C\NO.OCC1(O)C=C1 | O=C[C@H](NO)[C@@H]1C[C@@]1(O)CO | -221 ± 3
CC(C)N1C=CN1.O=C1C2=C1C2Br | CC(C)N1N=C[C@H]1[C@]12C(=O)[C@H]1[C@H]2Br | -308 ± 4
BrC1=NCC1.CCSC=O | CCSC(O)N1CC=C1Br | 23 ± 3
CC1(C#N)CC1.OP1=CC=1 | CC1(C(=N)C2=P(O)=C2)CC1 | -44 ± 3
CC(=O)NC=S.CC(N)(N)CO | CC(N)(N)COC(C)(O)NC=S | -14 ± 4
C=C1PCCS1.CC(CO)OCl | C[C@H](CO[C@@]1(C)PCCS1)OCl | -57 ± 4
O=C1OCC1=S.ON=C=CBr | OC1=C(SON=C=CBr)CO1 | 60 ± 3
CC(=O)NC=S.CC(N)(N)CO | CC(=O)NCSNC(C)(N)CO | -20 ± 4
NC1CSNO1.NOC(O)C=O | NO[C@H](O)[C@H](O)N[C@H]1CSNO1 | -61 ± 4
NC(S)=C=CCN1OS1.NSC1=CP1Cl | NS[C@H]1[C@H](NC(S)=C=CCN2OS2)P1Cl | -88 ± 4
CC(F)(Br)N=O.CC[SiH2]CCl | CC[Si@H](CCl)ON[C@@](C)(F)Br | -262 ± 3
C[SiH2]CC=O.O=C(O)C[SiH3] | C[SiH2]CC(O)OC(=O)C[SiH3] | -46 ± 3